Computed activation energies (electronic energies, gas phase; relative to separate molecules; closed-shell steps only; from a machine-learned potential)

Reactant: CC(CCS)CCS
Product: C=CC(C)CCS.S
Barrier: 71 ± 1 kcal/mol

Reactant: CC(CCS)CCS
Product: C=S.CC(C)CCS
Barrier: 91 ± 1 kcal/mol


Reactant: C1=C2NC2CNC1
Product: [C-]1=CCNCC=[NH+]1
Barrier: 30 ± 1 kcal/mol

Reactant: C1=C2NC2CNC1
Product: C=CC1=CN1.C=N
Barrier: 64 ± 1 kcal/mol

Reactant: C1=C2NC2CNC1
Product: C1=CCNCCN=1
Barrier: 89 ± 2 kcal/mol


Reactant: CCC#COCO
Product: C=O.CCC=C=O
Barrier: 25 ± 1 kcal/mol

Reactant: CCC#COCO
Product: C=O.CCC#CO
Barrier: 50 ± 1 kcal/mol

Reactant: CCC#COCO
Product: CCC(=C=O)CO
Barrier: 56 ± 1 kcal/mol


Reactant: CC[C@@H](C)[C@@](C)(O)C(=O)SC
Product: CCC(C)C(C)=O.CS.[C-]#[O+]
Barrier: 52 ± 1 kcal/mol

Reactant: CC[C@@H](C)[C@@](C)(O)C(=O)SC
Product: C.CCC(C)C(=O)C(=O)SC
Barrier: 90 ± 1 kcal/mol

Reactant: CC[C@@H](C)[C@@](C)(O)C(=O)SC
Product: CCCC.CSC(=O)C(C)=O
Barrier: 94 ± 1 kcal/mol


Reactant: C=CSF.CONC(N)Br
Product: C=CSBr.CON[C]N.F
Barrier: 36 ± 1 kcal/mol


Reactant: C=C(NC)N(S)S
Product: CNC1(C)SN1S
Barrier: 34 ± 1 kcal/mol

Reactant: C=C(NC)N(S)S
Product: C=C(N=[SH+])NC.[SH-]
Barrier: 42 ± 2 kcal/mol

Reactant: C=C(NC)N(S)S
Product: C=C([N-]C)[NH+](S)S
Barrier: 56 ± 1 kcal/mol

Reactant: C=C(NC)N(S)S
Product: C/N=C(/C)N(S)S
Barrier: 57 ± 1 kcal/mol


Reactant: CC(OCBr)N(C)O
Product: C=NC(C)OCBr.O
Barrier: 60 ± 1 kcal/mol

Reactant: CC(OCBr)N(C)O
Product: C/N=C(/C)OCBr.O
Barrier: 70 ± 1 kcal/mol

Reactant: CC(OCBr)N(C)O
Product: C=COCBr.CNO
Barrier: 72 ± 1 kcal/mol

Reactant: CC(OCBr)N(C)O
Product: CN(C)C(O)OCBr
Barrier: 88 ± 1 kcal/mol


Reactant: C=C1CC(N)=C(N)C1=S
Product: CC1=C([S-])C(=N)C(=[NH2+])C1
Barrier: 86 ± 1 kcal/mol


Reactant: CC(=N)CC=N
Product: C#N.C=C(C)N
Barrier: 34 ± 1 kcal/mol

Reactant: CC(=N)CC=N
Product: C/C(N)=C/C=N
Barrier: 60 ± 1 kcal/mol

Reactant: CC(=N)CC=N
Product: C/C(N)=C\C=N
Barrier: 61 ± 1 kcal/mol

Reactant: CC(=N)CC=N
Product: C=C1CC(N)N1
Barrier: 71 ± 2 kcal/mol

Reactant: CC(=N)CC=N
Product: C.N#CCC=N
Barrier: 102 ± 1 kcal/mol


Reactant: OCC1=NCSC1
Product: C=NC(C=S)CO
Barrier: 68 ± 1 kcal/mol

Reactant: OCC1=NCSC1
Product: O/C=C1\CSCN1
Barrier: 73 ± 1 kcal/mol

Reactant: OCC1=NCSC1
Product: OC[C-]1CSC=[NH+]1
Barrier: 76 ± 1 kcal/mol

Reactant: OCC1=NCSC1
Product: C=N/C(=C\O)CS
Barrier: 88 ± 1 kcal/mol


Reactant: CC1=C(C)C(C#N)CO1
Product: CC(=O)/C(C)=C(\C)C#N
Barrier: 74 ± 1 kcal/mol

Reactant: CC1=C(C)C(C#N)CO1
Product: CC1=C(C)C2(C=N2)CO1
Barrier: 74 ± 2 kcal/mol

Reactant: CC1=C(C)C(C#N)CO1
Product: C=C=C(C)OCC=C=N
Barrier: 79 ± 1 kcal/mol

Reactant: CC1=C(C)C(C#N)CO1
Product: C=C=C(C)C(C#N)CO
Barrier: 86 ± 1 kcal/mol


Reactant: CC1=C(S)C(=C=S)ON1
Product: CC(=N)C(=[SH+])C([O-])=C=S
Barrier: 18 ± 2 kcal/mol

Reactant: CC1=C(S)C(=C=S)ON1
Product: Cc1noc(C=S)c1S
Barrier: 59 ± 1 kcal/mol